Calculated reactions, lowest barriers found (gas phase, no zero-point energy; products apart, ions in contact; closed-shell steps only; from a machine-learned potential)

From CC(O)/C(S)=N\CN
1. CC(O)C(=S)NCN; ΔE -75 ± 2 kJ/mol   barrier 108 ± 2 kJ/mol  ([1,3] hydrogen shift)
2. C/C=C(S)/N=C/N.O; ΔE +2 ± 2 kJ/mol   barrier 302 ± 3 kJ/mol  (loss of water)
3. C=C/C(S)=N\CN.O; ΔE +56 ± 2 kJ/mol   barrier 308 ± 2 kJ/mol  (loss of water)

From CC(=O)[O+](C)C
1. CO/C(C)=[O+]\C; ΔE -82 ± 1 kJ/mol   barrier 144 ± 1 kJ/mol  ([1,3] shift of a group)
2. C.C=O.CC#[O+]; ΔE +36 ± 1 kJ/mol   barrier 252 ± 1 kJ/mol

From CCN1CCC(N)OC1
1. CCN(CO)CCC=N; ΔE +63 ± 3 kJ/mol   barrier 249 ± 3 kJ/mol
2. CCN(CO)C/C=C/N; ΔE +63 ± 3 kJ/mol   barrier 289 ± 3 kJ/mol
3. C=C.NC1CCNCO1; ΔE +83 ± 3 kJ/mol   barrier 292 ± 3 kJ/mol  (loss of ethylene)
4. CCN(CC)COC=N; ΔE +49 ± 3 kJ/mol   barrier 424 ± 3 kJ/mol

From OCCCCC(Br)C1CC1
1. Br.OCCC/C=C/C1CC1; ΔE +89 ± 3 kJ/mol   barrier 205 ± 3 kJ/mol  (loss of hydrogen bromide)
2. Br.OCCCCC=C1CC1; ΔE +137 ± 3 kJ/mol   barrier 252 ± 3 kJ/mol  (loss of hydrogen bromide)
3. C/C=C/C(Br)CCCCO; ΔE -30 ± 3 kJ/mol   barrier 288 ± 9 kJ/mol
4. C=CCCC(Br)C1CC1.O; ΔE +48 ± 3 kJ/mol   barrier 303 ± 3 kJ/mol  (loss of water)

From C=CSCC(C)(O)[SiH3]
1. C[C@@H]1[SiH2][C@](C)(O)CS1; ΔE -102 ± 2 kJ/mol   barrier 231 ± 2 kJ/mol
2. C[C@@H]1O[C@](C)([SiH3])CS1; ΔE -60 ± 2 kJ/mol   barrier 234 ± 2 kJ/mol
3. C=CS/C=C(/C)[SiH3].O; ΔE +41 ± 2 kJ/mol   barrier 273 ± 2 kJ/mol  (loss of water)
4. C=CS/C=C(\C)[SiH3].O; ΔE +32 ± 2 kJ/mol   barrier 275 ± 2 kJ/mol  (loss of water)
5. CC1([SiH3])CSCCO1; ΔE -45 ± 2 kJ/mol   barrier 277 ± 2 kJ/mol
6. C=CSCC(=C)[SiH3].O; ΔE +46 ± 2 kJ/mol   barrier 281 ± 2 kJ/mol  (loss of water)
7. C=CSCC(C)=[SiH2].O; ΔE +125 ± 2 kJ/mol   barrier 290 ± 2 kJ/mol  (loss of water)
8. C=CSC.CC(=O)[SiH3]; ΔE +58 ± 2 kJ/mol   barrier 391 ± 2 kJ/mol
9. C[C@@H]1C[C@](O)([SiH3])CS1; ΔE -88 ± 2 kJ/mol   barrier 391 ± 3 kJ/mol

From BNOC(=O)C[SiH3]
1. BNOC(=C)O[SiH3]; ΔE +28 ± 2 kJ/mol   barrier 156 ± 2 kJ/mol  ([1,3] shift of a group)
2. B=N.O=C(O)C[SiH3]; ΔE -94 ± 2 kJ/mol   barrier 164 ± 2 kJ/mol
3. BNO[SiH3].C=C=O; ΔE +86 ± 2 kJ/mol   barrier 185 ± 2 kJ/mol  (loss of ketene)